Computed reactions and their energies (gas phase, electronic energies; products apart; ±0.6 kcal/mol)

product, reaction energy (kcal/mol)

# CC#CC(Cl)(OC)OC
COC(=C=C(C)Cl)OC	2  ([1,3] shift of a group)
C=C=C=C(OC)OC.Cl	26  (loss of hydrogen chloride)
COC1(OC)C(C)=C1Cl	16
C=O.CC=C=C(Cl)OC	19  (loss of formaldehyde)
COC(C)=C=C(Cl)OC	0  ([1,3] shift of a group)
C=C=C=C(Cl)OC.CO	31  (loss of methanol)